Loss of chloride, calculated reaction energy (electronic energies, gas phase; relative to the pair in contact; products in contact; closed-shell steps only; machine-learned potential)

reaction energy in eV
OCCl.[CH2-]C#N | C=O.CC#N.[Cl-] | -1.37 ± 0.02
C=CCCCl.C[O-] | C=CC=C.CO.[Cl-] | -1.58 ± 0.02
C=C(C)CCl.[BH4-] | B.C=C(C)C.[Cl-] | -0.56 ± 0.02
ClCOc1ccccc1.[F-] | C=O.FC1C=C=CC=C1.[Cl-] | 2.80 ± 0.03
C=C[O-].ClCCCl | C=CCl.C=CO.[Cl-] | -0.87 ± 0.02
C[S-].OCCCCl | C=CCO.CS.[Cl-] | -0.49 ± 0.02
C=C[O-].N#Cc1ccc(CCl)cc1 | C=C1C=CC(C#N)=CC1.C=C=O.[Cl-] | 0.51 ± 0.04
FC(F)CCl.[BH4-] | B.CC(F)F.[Cl-] | -0.31 ± 0.02
ClCC1CCC1.[OH-] | C=C1CCC1.O.[Cl-] | -1.61 ± 0.02
FCCCl.[BH4-] | B.CCF.[Cl-] | -0.46 ± 0.02